Calculated relative energies of isomers, kcal/mol (electronic energies, gas phase; best shapes found; from a machine-learned potential, ±0.6 kcal/mol)

CC1=C(CN)CSC1 ≈ CC1CSC=C1CN < C=C1CSCC1CN < C=C(C)/C(=C/S)CN < C=C(C)C(C=S)CN
0.0, 0.0, 4.2, 18.2, 20.0

Cc1nc(F)cn1C < Cn1[c-][n+](C)cc1F < C/N=C1\C=C(F)N1C < C/N=C1\C(F)=CN1C < [CH2-][N+]1=CC(F)N(C)[C]1 < CN1[C][NH+](C)[C-]=C1F
0.0, 38.0, 51.9, 59.5, 81.3, 107.4